Lowest calculated barriers found (gas phase, no zero-point energy; reactants and products apart; closed-shell steps only; from a machine-learned potential)

# CCC(=C=O)C1NO1
→ CCC(=C=O)/C=[NH+]/[O-]: barrier 37.1 ± 0.6 kcal/mol, ΔE -6.9 ± 0.6 kcal/mol  (ring opening)
→ CCC(=C=O)NC=O: barrier 40.6 ± 2.1 kcal/mol, ΔE -55.8 ± 0.6 kcal/mol
→ CCC(=C=O)C(N)=O: barrier 40.7 ± 2.1 kcal/mol, ΔE -73.6 ± 0.6 kcal/mol

# N=C/C=C\F.OCCCF
→ N/C=C\[C@H](F)[C@H](CO)CF: barrier 54.9 ± 0.7 kcal/mol, ΔE -21.4 ± 0.7 kcal/mol  (addition)
→ N/C=C\[C@H](F)[C@@H](CO)CF: barrier 57.9 ± 0.7 kcal/mol, ΔE -22.6 ± 0.7 kcal/mol  (addition)
→ N=CC(CCCO)C(F)F: barrier 71.7 ± 0.7 kcal/mol, ΔE -31.8 ± 0.7 kcal/mol

# C/C(=C/F)[SiH](C)O
→ C#CC.C[SiH](O)F: barrier 41.5 ± 0.5 kcal/mol, ΔE -12.8 ± 0.5 kcal/mol
→ C/C=C/F.C[SiH]=O: barrier 63.7 ± 0.5 kcal/mol, ΔE 44.5 ± 0.5 kcal/mol
→ C.C/C(=C/F)[SiH]=O: barrier 67.7 ± 0.5 kcal/mol, ΔE 41.0 ± 0.5 kcal/mol  (loss of methane)
→ C=[SiH]/C(C)=C\F.O: barrier 77.0 ± 0.5 kcal/mol, ΔE 75.0 ± 0.5 kcal/mol  (loss of water)
→ C[Si@H]1O[C@]1(C)CF: barrier 77.7 ± 0.5 kcal/mol, ΔE 30.0 ± 0.5 kcal/mol

# C=C[C@H]1[C@H]2/C(=N/C#N)P12
→ C=C/C=C\C1=NC2=NP12: barrier 28.0 ± 0.6 kcal/mol, ΔE 8.6 ± 0.6 kcal/mol
→ N#C/N=C1/[C@@H]2C[C@H]3[C@@H]2P13: barrier 54.7 ± 0.8 kcal/mol, ΔE -4.6 ± 0.6 kcal/mol

# CCN(N)C(=O)O
→ CCNN.O=C=O: barrier 40.4 ± 0.5 kcal/mol, ΔE 5.4 ± 0.5 kcal/mol  (loss of carbon dioxide)
→ C=C.NN=C(O)O: barrier 69.9 ± 0.5 kcal/mol, ΔE 36.7 ± 0.5 kcal/mol  (loss of ethylene)
→ CCN1NC1=O.O: barrier 74.6 ± 0.5 kcal/mol, ΔE 48.1 ± 0.5 kcal/mol  (loss of water)
→ C/C=N\C(=O)O.N: barrier 77.0 ± 0.5 kcal/mol, ΔE -1.8 ± 0.5 kcal/mol  (loss of ammonia)
→ C=C.NNC(=O)O: barrier 84.7 ± 0.5 kcal/mol, ΔE 22.5 ± 0.5 kcal/mol  (loss of ethylene)

# CC(C)=NC(C)/N=C/N
→ CC(C)=NC(C)NC=N: barrier 48.5 ± 0.6 kcal/mol, ΔE -0.1 ± 0.6 kcal/mol  ([1,3] hydrogen shift)

# C#CCC(C)C(=O)O
→ C=C1CC(C)C(=O)O1: barrier 63.6 ± 0.3 kcal/mol, ΔE -22.8 ± 0.3 kcal/mol
→ C#CCCC.O=C=O: barrier 76.2 ± 0.3 kcal/mol, ΔE -4.2 ± 0.3 kcal/mol  (loss of carbon dioxide)
→ C#CCC(C)=C(O)O: barrier 78.7 ± 0.3 kcal/mol, ΔE 24.7 ± 0.3 kcal/mol  ([1,3] hydrogen shift)
→ CC1CC#CC1(O)O: barrier 81.6 ± 0.3 kcal/mol, ΔE 73.0 ± 0.3 kcal/mol

# N#CCC(CN)C(=O)O
→ N=C1CC(CN)C(=O)O1: barrier 60.7 ± 0.7 kcal/mol, ΔE 1.7 ± 0.6 kcal/mol
→ N#CCC1CNC1=O.O: barrier 65.0 ± 0.6 kcal/mol, ΔE 22.4 ± 0.6 kcal/mol  (loss of water)
→ N=C1CC(C(=O)O)CN1: barrier 68.1 ± 0.6 kcal/mol, ΔE -5.1 ± 0.6 kcal/mol
→ N#CCC(CN)=C(O)O: barrier 76.8 ± 0.6 kcal/mol, ΔE 24.7 ± 0.6 kcal/mol  ([1,3] hydrogen shift)
→ N#CCCCN.O=C=O: barrier 81.0 ± 0.6 kcal/mol, ΔE -4.6 ± 0.6 kcal/mol  (loss of carbon dioxide)